Addition, calculated barrier and reaction energy (electronic energies, gas phase; relative to separate molecules; closed-shell steps only)

(barrier, reaction energy; kJ/mol)
- Br.O=C=CCS → O/C(Br)=C/CS: 142 ± 2, -48 ± 2
- ClC1=C[C@H]2S[C@@H]12.S=CO/C=N/Br → S=CO[C@H](NBr)[C@]1(Cl)C=C2S[C@H]21: 255 ± 4, 108 ± 4
- C#[N+][O-].O=C=CCCO → O=C=CCCO/C=N\O: 114 ± 3, -112 ± 3
- CC(=C=O)C1CO1.Oc1ccccc1 → C[C@](C=O)(c1ccccc1O)[C@@H]1CO1: 348 ± 9, -108 ± 2
- CC(F)=C=O.CO → CC(F)(C=O)CO: 181 ± 2, -177 ± 2
- C=CO.CC(S)=C=O → CC(S)C(=O)CC=O: 109 ± 2, -153 ± 2
- CC(=O)OCC=C=O.CN(C)C → CC(=O)OCC(C=O)CN(C)C: 137 ± 4, -95 ± 4
- Cl.O=C=CCCl → O/C(Cl)=C/CCl: 162 ± 2, -42 ± 2
- C=C(F)C=N.N#C[C@H]1C[C@@H]1F → C[C@@](F)(C=N)[C@H]1[C@H](F)[C@H]1C#N: 287 ± 9, -102 ± 3
- CCO.COC(C)=C=O → CCO/C(O)=C(\C)OC: 100 ± 2, -103 ± 2
- C#CC(C)=C=O.c1c[nH]cn1 → C=C=C(C)C(=O)c1c[nH]cn1: 194 ± 3, -148 ± 3
- C=P.N#CCCC=C=O → C=PC(C=O)CCC#N: 125 ± 3, -117 ± 3
- BO.CC(=C=O)c1cccs1 → BOC(=O)C(C)c1cccs1: 172 ± 3, -119 ± 3
- C1=CCC=C1.CC([SiH3])=C=O → CC(=[SiH2])C(=O)C1C=CCC1: 188 ± 3, -14 ± 3
- C#CCC=C=O.N → C#CC/C=C(/N)O: 97 ± 2, -71 ± 2
- C=CN(C)C.COCC=C=O → CO/C=C\C(=O)C(C)N(C)C: 188 ± 4, -114 ± 3
- CC(=C=O)CN.O=COO → C=C(CN)C(=O)C(O)OO: 219 ± 3, -40 ± 3
- CC(=C=O)c1cccs1.P → CC(=C=O)[C@H]1C=C[C@H](P)S1: 212 ± 3, -8 ± 3
- CC(=C=O)C(F)(F)F.F → CC(F)([C]O)C(F)(F)F: 263 ± 3, 164 ± 3
- Cl.O=C=CCCCl → O=C(Cl)CCCCl: 63 ± 2, -125 ± 2
- CP(C)CC=C=O.[SiH4] → CP(C)CC([SiH3])C=O: 112 ± 2, -125 ± 2
- CC(=C=O)[N+](=O)[O-].P → C/C(C=O)=[N+](\[O-])OP: 127 ± 3, -93 ± 2
- F.O=C=CCc1ccccc1 → O=C=CCC1(F)C=CC=CC1: 243 ± 3, 77 ± 3
- C=CCCC=C=O.P → C=CCCCC(=O)P: 201 ± 2, -113 ± 2
- C=CC=C.CC([SiH3])=C=O → C/C=C\C[SiH2]C(C)=C=O: 127 ± 3, -131 ± 3